Calculated start, saddle point and product (gas phase, electronic energies; from a machine-learned potential, ±3 kJ/mol)

BrCCCc1ccncc1 → Br.C=CCc1ccncc1 (loss of hydrogen bromide)

20
reactant, positions in Å
C -0.815 -1.252 0.198
C -1.835 -0.329 0.873
C -2.352 0.806 0.011
Br -1.151 2.341 -0.057
C 0.513 -0.615 -0.097
C 0.910 -0.322 -1.395
C 2.136 0.297 -1.612
N 2.981 0.632 -0.637
C 2.598 0.337 0.610
C 1.395 -0.277 0.925
H -0.656 -2.111 0.852
H -1.244 -1.636 -0.729
H -2.702 -0.938 1.145
H -1.431 0.073 1.804
H -2.500 0.501 -1.022
H -3.281 1.208 0.402
H 0.270 -0.561 -2.236
H 2.453 0.538 -2.619
H 3.293 0.609 1.395
H 1.152 -0.483 1.960

20
transition state, 237 kJ/mol above the reactant
C -0.809 -1.361 0.408
C -1.959 -0.385 0.596
C -1.975 0.897 0.048
Br -1.244 2.201 2.287
C 0.438 -0.727 -0.140
C 0.631 -0.600 -1.514
C 1.782 0.021 -1.983
N 2.737 0.508 -1.187
C 2.543 0.385 0.128
C 1.421 -0.209 0.695
H -0.595 -1.837 1.366
H -1.145 -2.148 -0.268
H -2.916 -0.807 0.879
H -1.687 0.382 1.538
H -1.097 1.327 -0.412
H -2.875 1.493 0.062
H -0.102 -0.982 -2.214
H 1.948 0.129 -3.047
H 3.324 0.786 0.762
H 1.319 -0.257 1.771

20
product, 64 kJ/mol relative to the reactant
C -0.798 -1.277 0.421
C -2.011 -0.386 0.369
C -2.052 0.850 -0.132
Br -0.974 1.228 3.588
C 0.426 -0.682 -0.209
C 0.645 -0.768 -1.581
C 1.772 -0.172 -2.129
N 2.682 0.496 -1.414
C 2.466 0.576 -0.098
C 1.368 0.012 0.542
H -0.593 -1.524 1.466
H -1.046 -2.220 -0.072
H -2.915 -0.814 0.788
H -1.453 1.056 2.256
H -1.177 1.318 -0.563
H -2.972 1.415 -0.129
H -0.053 -1.294 -2.219
H 1.959 -0.232 -3.194
H 3.209 1.117 0.473
H 1.254 0.116 1.613

Bond lengths, start to saddle to product (Å; atoms in order): C2–H14 1.09, 1.25, 2.44; C3–Br4 1.95, 2.69, 3.89; Br4–H14 2.95, 2.02, 1.42